Easiest reactions found, calculated (gas phase, no zero-point energy; products apart; machine-learned potential)

# CCO[C@@H](N)[C@H](N)O

| product | barrier (kcal/mol) | reaction energy (kcal/mol) |
|---|---|---|
| CCOC(N)C=O.N | 41.0 ± 0.6 | +15.0 ± 0.6 |
| CCOC(N)C=N.O | 60.1 ± 0.6 | +17.8 ± 0.6 |
| CCO/C(N)=C/N.O | 61.6 ± 0.6 | +14.5 ± 0.6 |
| CCO.N=CC(N)O | 62.9 ± 0.6 | +20.7 ± 0.6 |
| CCO[C-](N)C([NH3+])O | 69.5 ± 0.6 | +64.9 ± 0.6 |

* * *

# Cl[C@@H]1CC2=NCO[C@@H](C2)O1

| product | barrier (kcal/mol) | reaction energy (kcal/mol) |
|---|---|---|
| C=NC(=C)CC(Cl)OC=O | 32.2 ± 0.7 | -11.9 ± 0.7 |
| C1=CC2=NCOC(C2)O1.Cl | 45.8 ± 0.7 | +18.6 ± 0.7 |
| OC/N=C1\C=COC(Cl)C1 | 69.6 ± 2.1 | -13.9 ± 0.7 |
| OC1CC(/C=C/Cl)=NCO1 | 86.2 ± 0.7 | -15.8 ± 0.7 |